Easiest reactions found, calculated (electronic energies, gas phase; products apart; closed-shell steps only)

Reactant: FC1CCC1
Product: C1=CCC1.F
Barrier: 65.6 ± 0.4 kcal/mol
Reaction energy: +20.0 ± 0.4 kcal/mol

Reactant: FC1CCC1
Product: C=C.C=CF
Barrier: 69.4 ± 2.0 kcal/mol
Reaction energy: +25.4 ± 0.3 kcal/mol

Reactant: FC1CCC1
Product: C=CCCF
Barrier: 79.1 ± 0.3 kcal/mol
Reaction energy: -0.5 ± 0.3 kcal/mol

Reactant: FC1CCC1
Product: CC/C=C/F
Barrier: 81.0 ± 2.0 kcal/mol
Reaction energy: -1.4 ± 0.3 kcal/mol

Reactant: FC1CCC1
Product: C=CC(C)F
Barrier: 81.1 ± 2.0 kcal/mol
Reaction energy: -3.5 ± 0.3 kcal/mol

Reactant: FC1CCC1
Product: FCC1CC1
Barrier: 81.5 ± 0.3 kcal/mol
Reaction energy: +4.8 ± 0.3 kcal/mol


Reactant: N[C@H]1CC[C@@H]1C1CCC1
Product: C=C(CC)[C@H]1CC[C@@H]1N
Barrier: 79.0 ± 2.1 kcal/mol
Reaction energy: -5.7 ± 0.6 kcal/mol

Reactant: N[C@H]1CC[C@@H]1C1CCC1
Product: CCC(C=N)C1CCC1
Barrier: 88.2 ± 0.6 kcal/mol
Reaction energy: -8.3 ± 0.6 kcal/mol

Reactant: N[C@H]1CC[C@@H]1C1CCC1
Product: N=CCCCC1CCC1
Barrier: 89.2 ± 0.6 kcal/mol
Reaction energy: -6.0 ± 0.6 kcal/mol


Reactant: CN(C)[C@H]1CC[C@@H]1O
Product: CCC(C=O)N(C)C
Barrier: 77.2 ± 0.6 kcal/mol
Reaction energy: -9.0 ± 0.6 kcal/mol

Reactant: CN(C)[C@H]1CC[C@@H]1O
Product: CN(C)CCCC=O
Barrier: 77.9 ± 0.6 kcal/mol
Reaction energy: -10.6 ± 0.6 kcal/mol

Reactant: CN(C)[C@H]1CC[C@@H]1O
Product: CC/C(=C/O)N(C)C
Barrier: 83.2 ± 2.1 kcal/mol
Reaction energy: -6.3 ± 0.6 kcal/mol


Reactant: C#CC[C@H]1CC[C@@H]1P(C)C
Product: C=C=C.CP(C)C1C=CC1
Barrier: 61.5 ± 0.7 kcal/mol
Reaction energy: +29.5 ± 0.7 kcal/mol

Reactant: C#CC[C@H]1CC[C@@H]1P(C)C
Product: C#CCC=C.C=CP(C)C
Barrier: 74.8 ± 2.1 kcal/mol
Reaction energy: +23.7 ± 0.7 kcal/mol


Reactant: CC(=O)N[C@H]1CC[C@@H]1CN
Product: CC(=O)NC[C@H]1CC[C@@H]1N
Barrier: 68.5 ± 0.7 kcal/mol
Reaction energy: -0.4 ± 0.7 kcal/mol

Reactant: CC(=O)N[C@H]1CC[C@@H]1CN
Product: C=C1CCC1NC(C)=O.N
Barrier: 75.7 ± 0.7 kcal/mol
Reaction energy: +17.5 ± 0.7 kcal/mol

Reactant: CC(=O)N[C@H]1CC[C@@H]1CN
Product: C=C([O-])[NH2+][C@H]1CC[C@@H]1CN
Barrier: 76.5 ± 0.7 kcal/mol
Reaction energy: +43.5 ± 0.7 kcal/mol

Reactant: CC(=O)N[C@H]1CC[C@@H]1CN
Product: CC(=O)/N=C/CCCCN
Barrier: 84.3 ± 0.8 kcal/mol
Reaction energy: +5.5 ± 0.7 kcal/mol

Reactant: CC(=O)N[C@H]1CC[C@@H]1CN
Product: CCC(/C=N/C(C)=O)CN
Barrier: 88.1 ± 0.7 kcal/mol
Reaction energy: +3.8 ± 0.7 kcal/mol


Reactant: FC(F)[C@H]1CC[C@H]1C1CC1
Product: F.F/C=C1\CCC1C1CC1
Barrier: 69.5 ± 0.7 kcal/mol
Reaction energy: +23.3 ± 0.7 kcal/mol

Reactant: FC(F)[C@H]1CC[C@H]1C1CC1
Product: C=CC[C@@H]1CC[C@@H]1C(F)F
Barrier: 71.8 ± 2.1 kcal/mol
Reaction energy: -5.1 ± 0.7 kcal/mol

Reactant: FC(F)[C@H]1CC[C@H]1C1CC1
Product: CC/C=C1/CCC1C(F)F
Barrier: 77.6 ± 2.1 kcal/mol
Reaction energy: -7.2 ± 0.7 kcal/mol


Reactant: NC(=O)[C@H]1CC[C@H]1Br
Product: N=C(O)[C@H]1CC[C@H]1Br
Barrier: 46.7 ± 0.6 kcal/mol
Reaction energy: +12.6 ± 0.6 kcal/mol

Reactant: NC(=O)[C@H]1CC[C@H]1Br
Product: N/C(O)=C/C/C=C/Br
Barrier: 69.6 ± 2.1 kcal/mol
Reaction energy: +22.2 ± 0.6 kcal/mol

Reactant: NC(=O)[C@H]1CC[C@H]1Br
Product: BrC1CCC1.N=C=O
Barrier: 87.5 ± 0.6 kcal/mol
Reaction energy: +16.9 ± 0.6 kcal/mol


Reactant: C=CC[C@H]1CC[C@H]1CC(C)=O
Product: C=C=O.C=CC[C@H]1CC[C@H]1C
Barrier: 92.0 ± 0.4 kcal/mol
Reaction energy: +28.3 ± 0.4 kcal/mol